Calculated reactions (electronic energies, gas phase; reactants and products apart; closed-shell steps only)

CC(=O)OC(=O)C[C:1]#[CH:2].[O+](=[O:3])[O-:4] → CC(=O)OC(=O)C[C:1]1=[CH:2][O:3]O[O:4]1 ([3+2] cycloaddition): formed C1-O4, C2-O3; barrier 9 ± 1 kcal/mol   energy change -63 ± 1 kcal/mol

C#CCC(=O)[O:1][C:2](C)=O.[O+](=[O:3])[O-:4] → C#CCC(=O)[O:1][O:3]O[O:4][C:2](C)=O (two become one): broken O1-C2; formed O1-O3, C2-O4; barrier 46 ± 1 kcal/mol   energy change 5 ± 1 kcal/mol

C=C[CH:4]=[CH2:3].CC([NH:1]CF)=[O:2] → C=C[CH:4]([O:2]/C(C)=[N:1]\CF)[CH3:3] (addition): broken N1-H5; formed O2-C4, H5-C3; barrier 51 ± 1 kcal/mol   energy change 3 ± 1 kcal/mol

C=C[CH:2]=[CH2:3].O=C(NCF)[CH3:1] → C=C[CH:2]([CH2:1]C(=O)NCF)[CH3:3] (addition): broken C1-H4; formed C1-C2, H4-C3; barrier 56 ± 2 kcal/mol   energy change -21 ± 1 kcal/mol

C(C=[CH2:3])=[CH2:2].CC(=O)N[CH2:1]F → CC(=O)N[CH:1](F)[CH2:2]/C=C\[CH3:3] (addition): broken C1-H4; formed C1-C2, H4-C3; barrier 58 ± 2 kcal/mol   energy change -26 ± 1 kcal/mol

C=C[CH:3]=[CH2:2].CC(=O)[NH:1]CF → C=C[CH2:3][CH2:2][N:1](CF)C(C)=O (addition): broken N1-H4; formed N1-C2, H4-C3; barrier 72 ± 1 kcal/mol   energy change -16 ± 1 kcal/mol

FCC[C:1]#[CH:2].F[B:3](F)[F:4] → FCC/[C:1](=[CH:2]/[B:3](F)F)[F:4] (two become one): broken B3-F4; formed C1-F4, C2-B3; barrier 31 ± 1 kcal/mol   energy change 0 ± 1 kcal/mol

FCC[C:1]#[CH:2].F[B:3](F)[F:4] → FCC/[C:1](=[CH:2]/[F:4])[B:3](F)F (two become one): broken B3-F4; formed C1-B3, C2-F4; barrier 39 ± 1 kcal/mol   energy change 4 ± 1 kcal/mol

FCCC#[CH:1].F[B:2](F)[F:3] → FCCC#[C:1][B:2](F)F.[FH:3] (exchange): broken C1-H4, B2-F3; formed C1-B2, H4-F3; barrier 48 ± 1 kcal/mol   energy change 23 ± 1 kcal/mol

NN[C:2](C[C:3]#C[CH3:4])=[CH2:1] → NN[C:2]1([CH3:1])C[C:3]1=C=[CH2:4] (rearrangement): broken C4-H5; formed C1-H5, C2-C3; barrier 54 ± 1 kcal/mol   energy change 20 ± 1 kcal/mol

C=C(C[C:1]#[C:2]C)[NH:3]N → C=C1C/[C:1](=[CH:2]\C)[N:3]1N (rearrangement): broken N3-H4; formed C1-N3, C2-H4; barrier 84 ± 1 kcal/mol   energy change -9 ± 1 kcal/mol

CC(C)C(=C(O)[OH:3])[C:1](=C=O)[Br:2] → CC(C)C(C(O)=[O:3])=[C:1]=C=O.[BrH:2] (loss of hydrogen bromide): broken C1-Br2, O3-H4; formed Br2-H4; barrier 19 ± 1 kcal/mol   energy change 6 ± 1 kcal/mol

CC(C)C(=C(O)[OH:4])[C:1]([Br:2])=[C:3]=O → CC(C)/C(C(O)=[O:4])=[CH:1]\[C:3](=O)[Br:2] (rearrangement): broken C1-Br2, O4-H5; formed C1-H5, Br2-C3; barrier 25 ± 1 kcal/mol   energy change -33 ± 1 kcal/mol

CC(C)C(C(Br)=[C:1]=O)=[C:2](O)O → CC(C)C1=C(Br)[C:1](=O)[C:2]1(O)O (ring closure (ring of 4)): formed C1-C2; barrier 32 ± 1 kcal/mol   energy change -2 ± 1 kcal/mol

CC(C)C(C(Br)=C=O)=[C:1]([OH:2])[OH:3] → CC(C)C(C(Br)=C=O)=[C:1]=[O:2].[OH2:3] (loss of water): broken C1-O3, O2-H4; formed O3-H4; barrier 48 ± 1 kcal/mol   energy change 16 ± 1 kcal/mol

C[CH:1](C(C(Br)=C=O)=C(O)[OH:3])[CH3:2] → C/[CH:1]=C(\C(Br)=C=O)C(O)=[O:3].[CH4:2] (loss of methane): broken C1-C2, O3-H4; formed C2-H4; barrier 59 ± 1 kcal/mol   energy change -2 ± 1 kcal/mol

CC(C)OC([O:3][CH2:2][CH3:1])=[C:4]=O → CC(C)OC(=[O:3])[CH:4]=O.[CH2:1]=[CH2:2] (loss of ethylene): broken C1-H5, C2-O3; formed C4-H5; barrier 34 ± 1 kcal/mol   energy change -20 ± 1 kcal/mol

CC(C)O[C:2](OC[CH3:1])=[C:3]=[O:4] → CC(C)O[C@@:2]12OC[CH2:1][C@@H:3]1[O:4]2 (rearrangement): broken C1-H5; formed C1-C3, C2-O4, C3-H5; barrier 47 ± 2 kcal/mol   energy change -18 ± 1 kcal/mol